Easiest reactions found, calculated (electronic energies, gas phase; relative to separate molecules; closed-shell steps only; ±0.8 kcal/mol)

**CC(NS)OO.CCC(=O)SC**
1. CC[C@H](OSN[C@@H](C)OO)SC; barrier 53.9 kcal/mol; ΔE 7.7 kcal/mol  (addition)